Calculated reactions, lowest barriers found (electronic energies, gas phase; reactants and products apart; closed-shell steps only; machine-learned potential)

**C=C(C)[C@]1(C)C=C(F)[C@@H]1S**
1. C=C(C)/C(C)=C/C(F)=C\S; barrier 35 ± 1 kcal/mol   ΔE -10 ± 1 kcal/mol  (ring opening)
2. CC1=C(C)CSCC(F)=C1; barrier 61 ± 1 kcal/mol   ΔE -26 ± 1 kcal/mol


**c1csc(COCOCC2CO2)c1**
1. C=C1CC=CS1.O=COCC1CO1; barrier 56 ± 1 kcal/mol   ΔE +9 ± 1 kcal/mol
2. O=CCCOCOCc1cccs1; barrier 64 ± 2 kcal/mol   ΔE -21 ± 1 kcal/mol
3. CC(=O)COCOCc1cccs1; barrier 67 ± 2 kcal/mol   ΔE -28 ± 1 kcal/mol
4. C=C=CC(=S)COCOCC1CO1; barrier 109 ± 1 kcal/mol   ΔE +50 ± 1 kcal/mol


**C=CC=C.COCOCC(N)=O**
1. C=C=CCC(N)(O)COCOC; barrier 59 ± 1 kcal/mol   ΔE +15 ± 1 kcal/mol  (addition)
2. C/C=C\CCOCOCC(N)=O; barrier 59 ± 2 kcal/mol   ΔE -23 ± 1 kcal/mol  (addition)
3. C=CC(C)NC(=O)COCOC; barrier 64 ± 1 kcal/mol   ΔE -13 ± 1 kcal/mol  (addition)
4. C=CCCC(OC)OCC(N)=O; barrier 90 ± 1 kcal/mol   ΔE -24 ± 1 kcal/mol  (addition)


**O=C(Br)CF**
1. Br.O=C=CF; barrier 55 ± 1 kcal/mol   ΔE +41 ± 1 kcal/mol  (loss of hydrogen bromide)
2. O=C(F)CBr; barrier 56 ± 1 kcal/mol   ΔE -9 ± 1 kcal/mol
3. O=CC(F)Br; barrier 75 ± 1 kcal/mol   ΔE +11 ± 1 kcal/mol
4. FCBr.[C-]#[O+]; barrier 75 ± 1 kcal/mol   ΔE +9 ± 1 kcal/mol  (loss of carbon monoxide)
5. O/C(Br)=C/F; barrier 78 ± 1 kcal/mol   ΔE +21 ± 1 kcal/mol  ([1,3] hydrogen shift)